Easiest reactions found, calculated (electronic energies, gas phase; relative to separate molecules; products apart, ions in contact; closed-shell steps only)

CC/C(O)=C/C(N)S
  CCC(=O)/C=C/N.S   reaction energy 3.8 ± 0.6 kcal/mol, Ea = 16.9 ± 0.6 kcal/mol  (loss of hydrogen sulfide)
  CC/C(O)=C/C([NH3+])[S-]   reaction energy 15.4 ± 0.6 kcal/mol, Ea = 29.1 ± 0.6 kcal/mol  ([1,3] hydrogen shift)
OC[C@@H]1C=C[C@@H](C(F)F)C=C1
  CO.FC(F)c1ccccc1   reaction energy -8.0 ± 0.8 kcal/mol, Ea = 66.2 ± 0.8 kcal/mol  (loss of methanol)
  FC(F)[C@H]1C=C[C@@H]2CO[C@@H]2C1   reaction energy 8.0 ± 0.8 kcal/mol, Ea = 72.3 ± 0.8 kcal/mol
  FCF.OCc1ccccc1   reaction energy -7.2 ± 0.8 kcal/mol, Ea = 73.1 ± 0.8 kcal/mol
  FC(F)[C@H]1C=C[C@@H]2CO[C@H]1C2   reaction energy -6.6 ± 0.8 kcal/mol, Ea = 80.3 ± 0.8 kcal/mol
C=CC(=C)C1(C)CC1=O
  C=CC1=C(C)CC(=O)C1   reaction energy -45.0 ± 0.4 kcal/mol, Ea = 31.3 ± 0.4 kcal/mol  ([1,3] shift of a group)
  CC1(C2=CCC2)CC1=O   reaction energy 8.5 ± 0.4 kcal/mol, Ea = 45.9 ± 0.4 kcal/mol  (ring closure (ring of 4))
  C=C1[C@H](C)[C@]1(C)C=C=O   reaction energy -0.3 ± 0.4 kcal/mol, Ea = 58.0 ± 0.4 kcal/mol
  C=C1CCOC2=CC12C   reaction energy 24.3 ± 0.4 kcal/mol, Ea = 71.3 ± 0.4 kcal/mol
CC(Br)CN(N)S
  CC(Br)CN([NH3+])[S-]   reaction energy 22.7 ± 0.5 kcal/mol, Ea = 32.7 ± 0.5 kcal/mol  ([1,3] hydrogen shift)
C=CN(S)C(Cl)C(=C)C
  C/C(=C/Cl)CC/C=N/S   reaction energy -8.5 ± 0.6 kcal/mol, Ea = 39.8 ± 0.6 kcal/mol  ([3,3] sigmatropic shift)
  C/C(=C\Cl)CC/C=N/S   reaction energy -7.8 ± 0.6 kcal/mol, Ea = 42.2 ± 0.7 kcal/mol  ([3,3] sigmatropic shift)
C1=NCCN1.OC=C=CC=S
  C1=NCCN1.O=C/C=C\C=S   reaction energy -21.2 ± 0.8 kcal/mol, Ea = 17.7 ± 0.8 kcal/mol
  C1=NCCN1.O=C/C=C/C=S   reaction energy -22.1 ± 0.8 kcal/mol, Ea = 20.8 ± 0.8 kcal/mol  (hydrogen shift, carried by another molecule)
  C1=[NH+]CCN1.OC=C=C=C[S-]   reaction energy 5.7 ± 0.8 kcal/mol, Ea = 26.9 ± 0.8 kcal/mol  (hydrogen transfer between molecules)
  C1=NCCN1.O=CC#CCS   reaction energy -1.9 ± 0.8 kcal/mol, Ea = 42.1 ± 0.8 kcal/mol
CC(=O)C1CCCC(=C=N)O1
  CC(=O)/C=C\CCC(=O)C=N   reaction energy -12.8 ± 0.8 kcal/mol, Ea = 54.3 ± 0.8 kcal/mol
  CC(=O)/C=C/CCC(=O)C=N   reaction energy -14.3 ± 0.8 kcal/mol, Ea = 55.3 ± 0.8 kcal/mol
  CC(=O)[C@]12CCC[C@@]1([C]N)O2   reaction energy 17.2 ± 0.8 kcal/mol, Ea = 63.2 ± 0.8 kcal/mol
  C/C([O-])=C1\CCCC(C#[NH+])O1   reaction energy 42.6 ± 2.1 kcal/mol, Ea = 66.2 ± 0.8 kcal/mol  (hydrogen shift)
  CC(=O)[C@H]1CCC[C@@]2(C=N2)O1   reaction energy 5.8 ± 0.8 kcal/mol, Ea = 67.6 ± 0.8 kcal/mol
  C/C(O)=C1/CCCC(=C=N)O1   reaction energy 11.8 ± 0.8 kcal/mol, Ea = 72.0 ± 0.8 kcal/mol  ([1,3] hydrogen shift)
  CC(=O)/C=C/CCC(O)=C=N   reaction energy 10.4 ± 0.8 kcal/mol, Ea = 76.6 ± 0.8 kcal/mol
  CC=O.N=C=C1CCC=CO1   reaction energy 27.4 ± 0.8 kcal/mol, Ea = 86.5 ± 0.8 kcal/mol  (loss of acetaldehyde)
C/C(Br)=C1\CCCCO1
  C=CCCC(=O)C(C)Br   reaction energy -1.0 ± 0.6 kcal/mol, Ea = 59.4 ± 0.6 kcal/mol
  C=C(Br)C(=C)OCCC   reaction energy 20.4 ± 0.6 kcal/mol, Ea = 90.3 ± 2.1 kcal/mol
CC(C)=C=CCCl
  C=CC(Cl)=C(C)C   reaction energy -13.9 ± 0.5 kcal/mol, Ea = 48.2 ± 0.5 kcal/mol  ([1,3] shift of a group)
  C=C=C=C(C)C.Cl   reaction energy 24.3 ± 0.5 kcal/mol, Ea = 61.8 ± 0.5 kcal/mol  (loss of hydrogen chloride)
  C=C(C)/C=C/CCl   reaction energy -13.8 ± 0.5 kcal/mol, Ea = 69.0 ± 0.5 kcal/mol  ([1,3] hydrogen shift)
C[C@]1(P)CC[C@]1(N)O
  CC1(P)CCC1=O.N   reaction energy 5.8 ± 0.6 kcal/mol, Ea = 40.0 ± 0.6 kcal/mol  (loss of ammonia)
  CC(P)CCC(N)=O   reaction energy -27.1 ± 0.6 kcal/mol, Ea = 50.8 ± 0.7 kcal/mol
  CC1(P)CCC1=N.O   reaction energy 12.1 ± 0.6 kcal/mol, Ea = 57.4 ± 0.6 kcal/mol  (loss of water)
  CCC(C)(P)C(N)=O   reaction energy -26.7 ± 0.6 kcal/mol, Ea = 59.9 ± 0.6 kcal/mol
N[C@H]1C(=O)[C@@H]1N.O/C=N/[SiH3]
  N[C@@H]1[C@@H](N)C1(O)N([SiH3])C=O   reaction energy -40.9 ± 0.7 kcal/mol, Ea = 3.7 ± 0.7 kcal/mol  (addition)
CNCC(O)(Cl)Cl
  CNCC(=O)Cl.Cl   reaction energy 1.7 ± 0.5 kcal/mol, Ea = 33.9 ± 0.5 kcal/mol  (loss of hydrogen chloride)
  CN/C=C(\O)Cl.Cl   reaction energy 17.7 ± 0.5 kcal/mol, Ea = 48.6 ± 0.5 kcal/mol  (loss of hydrogen chloride)
  CN/C=C(/O)Cl.Cl   reaction energy 18.8 ± 0.5 kcal/mol, Ea = 49.0 ± 0.5 kcal/mol  (loss of hydrogen chloride)
  CNC=C(Cl)Cl.O   reaction energy 16.4 ± 0.5 kcal/mol, Ea = 86.8 ± 0.5 kcal/mol  (loss of water)
  CNC.O=C(Cl)Cl   reaction energy 13.9 ± 0.5 kcal/mol, Ea = 91.4 ± 0.5 kcal/mol  (loss of dimethylamine)